Computed activation energies (gas phase, no zero-point energy; relative to the pair in contact; ±4 kJ/mol)

C[C:2](=O)[O:1]C(=O)CF.[BH4-:3] → C[CH:2]=O.O=C(CF)[O-:1].[BH3:3] (loss of acetaldehyde): broken O1–C2, B3–H4; formed C2–H4; Ea = 67 kJ/mol

CN(C)CC(=O)[O:1][C:2](C)=O.C[S-:3] → CN(C)CC(=O)[O-:1].C[C:2](=O)[S:3]C (substitution at carbon): broken O1–C2; formed C2–S3; Ea = 20 kJ/mol

CC(=O)[O:2][C:1](=O)CN(C)C.C[S-:3] → CC([O-])=[O:2].CN(C)C[C:1](=O)[S:3]C (substitution at carbon): broken C1–O2; formed C1–S3; Ea = 26 kJ/mol

C=CC[CH2:1]C(=O)OC(C)=O.N#[C-:2] → C=CC/[CH:1]=C(\[O-])OC(C)=O.N#[CH:2] (hydrogen transfer between molecules): broken C1–H3; formed H3–C2; Ea = 48 kJ/mol

C=[CH:1]CCC(=O)OC(C)=O.N#[C-:2] → [CH2-][CH:1](CCC(=O)OC(C)=O)[C:2]#N (addition): formed C1–C2; Ea = 134 kJ/mol

C=CCCC(OC(C)=O)=[O:1].N#[C-:2] → C=CCC[C-](OC(C)=O)[O:1][C:2]#N (addition): formed O1–C2; Ea = 255 kJ/mol

C=CCCC(=O)OC(C)=[O:1].N#[C-:2] → C=CCCC(=O)O[C-](C)[O:1][C:2]#N (addition): formed O1–C2; Ea = 265 kJ/mol

C=C[CH2:2][CH2:1]C(=O)OC(C)=O.N#[C-:3] → C=C[CH2:2][C:3]#N.CC(=O)OC([O-])=[CH2:1] (substitution at carbon): broken C1–C2; formed C2–C3; Ea = 328 kJ/mol

CS(=O)(=O)[CH2:1][F:2].[Br-:3] → CS(=O)(=O)[CH2:1][Br:3].[F-:2] (substitution at carbon): broken C1–F2; formed C1–Br3; Ea = 156 kJ/mol

O=[S:1](=O)(CF)[CH3:2].[Br-:3] → O=[S:1]([O-])CF.[CH3:2][Br:3] (substitution at carbon): broken S1–C2; formed C2–Br3; Ea = 165 kJ/mol

C[S:2](=O)(=O)[CH2:1]F.[Br-:3] → C[S:2](=O)[O-].F[CH2:1][Br:3] (substitution at carbon): broken C1–S2; formed C1–Br3; Ea = 183 kJ/mol

CC(=O)OC(=O)[CH2:1][Cl:2].[Br-:3] → CC(=O)OC(=O)[CH2:1][Br:3].[Cl-:2] (substitution at carbon): broken C1–Cl2; formed C1–Br3; Ea = 70 kJ/mol

CC(=O)OC(CS)=[O:1].C[C:2]#[O+] → CC(=O)/[O+]=C(/CS)[O:1][C:2](C)=O (addition): formed O1–C2; Ea = 15 kJ/mol